Computed reactions, easiest found (electronic energies, gas phase; closed-shell steps only)

Start: CC[C@H]1C(=O)N2C[C@H]2O[C@@H]1C

| product | barrier (kcal/mol) | reaction energy (kcal/mol) |
|---|---|---|
| CC[C@H]1C(=O)N=C(C)O[C@@H]1C | 60.8 ± 2.1 | -32.4 ± 0.8 |